Computed activation energies (gas phase, no zero-point energy; relative to separate molecules; closed-shell steps only; ±0.8 kcal/mol)

Reactions of C=CC#CN(S)CC

| product | barrier (kcal/mol) |
|---|---|
| C=CC=C=[N+]([S-])CC | 42.2 |
| C=C.C=CC=C=NS | 48.2 |


Reactions of BOCC=N.C=C1BCCO1

| product | barrier (kcal/mol) |
|---|---|
| BOC/C=[NH+]/CC1=[BH-]CCO1 | 17.4 |
| C=C(BCC)OBOCC=N | 48.5 |


Reactions of C[C@@H]1[C@@H](C)N(CF)C[C@@H]1S

| product | barrier (kcal/mol) |
|---|---|
| C[C@@H]1[C@@H](C)C=CN1CF.S | 68.0 |
| CCC(C)N(CF)CC=S | 73.9 |
| C=C[C@@H](C)[C@@H](S)CNCF | 78.4 |
| C[C@H]([C@@H](C)C=S)N(C)CF | 85.6 |


Reactions of C#C/N=C/SC.OCC1C=CC1

| product | barrier (kcal/mol) |
|---|---|
| CS[C@@H]1N=C=C[C@@H]2C[C@@H](CO)[C@@H]21 | 22.8 |
| CS[C@@H]1N=C=C[C@@H]2[C@@H](CO)C[C@@H]21 | 23.4 |